Addition, calculated (electronic energies, gas phase; relative to separate molecules; closed-shell steps only; from a machine-learned potential)

barrier in kcal/mol
COC(=O)/C=C\O.S | COC(=O)CC(O)S | 48.5 ± 0.6
C[Si](C)(C)/C=C\O.Oc1ccccc1 | C[Si](C)(C)C(CO)Oc1ccccc1 | 56.6 ± 1.0
N/C=C/O.O=CO | N=CC(O)C(O)O | 19.6 ± 0.5
CBC.O/C=C/Cl | CB(C)C(O)CCl | 8.4 ± 0.5
O/C=C/S.c1c[nH]cn1 | O[C@H](C=S)[C@@H]1CN=CN1 | 31.8 ± 0.6
C=C(S)NO.FC(Cl)=C1CC1 | O/N=C(\S)CC(F)(Cl)C1CC1 | 23.4 ± 0.8
CC(=O)O.CP(C)/C=C/O | CP(C)/C=C/OC(C)(O)O | 36.1 ± 0.7
C=COC.CC(C)/C=C/O | CO[C@H](C)[C@H](O)C=C(C)C | 39.5 ± 0.4
C/C=C\O.CNC | CCC(O)N(C)C | 47.9 ± 0.5
C#N.O/C=C\CO | N=CC(O)/C=C\O | 40.0 ± 0.5
C=CC(=C)C.CC/C=C/O | C=C(C)CCC(C=O)CC | 30.3 ± 0.4
CCO.O/C=C\Br | OCCC(O)CBr | 92.1 ± 0.5
C=C/C=C/OC.NC/C=C/O | C=C[C@H](COC)[C@H](O)/C=C\N | 46.1 ± 0.8
C=[N+](C)[O-].O/C=C/O | CN(O)CO/C=C/O | 18.4 ± 0.6
C=CO.O/C=C/c1cccs1 | C[C@H](O)[C@H](C=O)c1cccs1 | 22.2 ± 0.8
C=P.CC(C)/C=C/O | CPC(C=O)C(C)C | 10.6 ± 0.6
CS.O/C=C/C1CC1 | CSC(O)CC1CC1 | 42.4 ± 0.6
N#CC/C=C/O.O=CO | N#CCC(CO)OC=O | 59.1 ± 0.6
C=C/C=C/O.CN(C)C | CN(C)CC/C=C\CO | 58.1 ± 2.1
C/C(O)=N\C=O.C=C(C=S)SC | CS[C@H](C=S)C[C@](C)(O)N=C=O | 42.8 ± 0.8
CC(=O)/C=C/O.O | CC(O)(O)/C=C/O | 38.6 ± 0.3
COC/C=C/O.c1cc[nH]c1 | COC[C@H](C=O)[C@@H]1C=CNC1 | 34.2 ± 0.8
CCO.O/C=C\CCO | CCOC(CO)CCO | 63.1 ± 0.4
C=CC(=C)OC.C=CO | C=C(CCCC=O)OC | 27.7 ± 0.4
C=CO.CC(=O)O | CC(=O)OCCO | 44.4 ± 0.3